Easiest calculated reactions found for CC(=O)OC1=CCC1, by partner (gas phase, electronic energies; reactants and products apart; closed-shell steps only; ±0.6 kcal/mol)

- methylborane → CB[C@@H]1CC[C@H]1OC(C)=O (barrier -5.1 kcal/mol, reaction energy -40.6 kcal/mol)
- dimethylborane → CC1=[O+][B-](C)(C)C2(CCC2)O1 (barrier 4.6 kcal/mol, reaction energy -50.4 kcal/mol)
- hydrogen bromide → CC(=O)OC1(Br)CCC1 (barrier 14.7 kcal/mol, reaction energy -24.3 kcal/mol)
- hydroxyborane → CC1=[O+][BH-](O)C2(CCC2)O1 (barrier 15.3 kcal/mol, reaction energy -43.5 kcal/mol)
- phosphaethene → CC(=O)OC1=CCC1CP (barrier 17.5 kcal/mol, reaction energy -25.6 kcal/mol)
- hydrogen chloride → CC(O)(Cl)OC1=CCC1 (barrier 25.5 kcal/mol, reaction energy +2.8 kcal/mol)
- 1-methoxybutadiene → CO[C@@H]1C=CC[C@@](C)(OC2=CCC2)O1 (barrier 29.9 kcal/mol, reaction energy -12.0 kcal/mol)
- 1,3-butadiene → C=C[C@@H](C)[C@@H]1CC=C1OC(C)=O (barrier 35.0 kcal/mol, reaction energy -22.6 kcal/mol)
- hydrogen cyanide → CC(=O)OC1=CCC1C=N (barrier 35.2 kcal/mol, reaction energy -9.8 kcal/mol)
- ethanol → CCOC(C)=O.OC1=CCC1 (barrier 35.3 kcal/mol, reaction energy -5.7 kcal/mol)
- isoprene → CC1=CCOC(C)(OC2=CCC2)C1 (barrier 36.6 kcal/mol, reaction energy -10.9 kcal/mol)
- hydrogen sulfide → CC(O)(S)OC1=CCC1 (barrier 39.6 kcal/mol, reaction energy +3.6 kcal/mol)
- hydroxylamine → CC(=O)OC1(ON)CCC1 (barrier 46.8 kcal/mol, reaction energy -26.2 kcal/mol)